Calculated reactions (gas phase, electronic energies; products apart; closed-shell steps only; from a machine-learned potential)

Cl/[CH:4]=C/[CH2:3][NH:2][CH3:1] → Cl[CH2:4]C=[CH2:3].[CH2:1]=[NH:2] (fragmentation): broken C1-H5, N2-C3; formed C4-H5; barrier 241 ± 2 kJ/mol, energy change 66 ± 2 kJ/mol

C[NH:1][CH2:2]/[CH:3]=C/Cl → C[N:1]=[CH2:2].ClC=[CH2:3] (fragmentation): broken N1-H4, C2-C3; formed C3-H4; barrier 303 ± 9 kJ/mol, energy change 84 ± 2 kJ/mol


C[SiH]1C[O:1][C:2]1=C=C=[NH:3] → C[SiH](C[OH:1])[C:2]#CC#[N:3] (rearrangement): broken O1-C2, N3-H4; formed O1-H4; barrier 185 ± 2 kJ/mol, energy change -138 ± 2 kJ/mol

C[SiH:1]1[CH2:2][O:3][C:4]1=C=C=N → C[SiH:1]=[CH2:2].N=C=C=[C:4]=[O:3] (retro-[2+2] cycloaddition): broken Si1-C4, C2-O3; barrier 197 ± 9 kJ/mol, energy change 53 ± 2 kJ/mol

C[SiH]1C[O:1][C:2]1=C=C=N → C[SiH](C[O-:1])[C:2]#CC#[NH+] (ring opening): broken O1-C2; barrier 199 ± 9 kJ/mol, energy change 176 ± 9 kJ/mol

C[SiH]1COC1=[C:1]=C=[NH:2] → C[SiH]1CO/C1=[CH:1]/C#[N:2] (rearrangement): broken N2-H3; formed C1-H3; barrier 287 ± 2 kJ/mol, energy change -158 ± 2 kJ/mol


C/N=C1/C[NH:1]C1=[S:2] → C/N=C1/C[N:1]=C1[SH:2] ([1,3] hydrogen shift): broken N1-H3; formed S2-H3; barrier 201 ± 2 kJ/mol, energy change 49 ± 2 kJ/mol

N(=C1/C(=[S:4])[NH:3][CH2:2]1)/[CH3:1] → N(C(C(=[NH:3])[SH:4])=[CH2:2])=[CH2:1] (rearrangement): broken C1-H5, C2-N3; formed S4-H5; barrier 228 ± 9 kJ/mol, energy change 9 ± 2 kJ/mol

C1N[C:3](=[S:4])/[C:2]1=N\[CH3:1] → C1N[C@@H:3]2[C@@:2]1(N=[CH2:1])[S:4]2 (rearrangement): broken C1-H5; formed C2-S4, C3-H5; barrier 328 ± 2 kJ/mol, energy change 84 ± 2 kJ/mol

C/[N:1]=C1\C(=S)N[CH2:2]1 → C[NH:1]C1=[CH:2]NC1=S ([1,3] hydrogen shift): broken C2-H3; formed N1-H3; barrier 376 ± 2 kJ/mol, energy change 76 ± 2 kJ/mol